Lowest calculated barriers found (gas phase, no zero-point energy; relative to separate molecules; products apart, ions in contact; closed-shell steps only)

Reactions of CCC(C=O)C(C)C

| product | barrier (eV) | reaction energy (eV) | kind |
|---|---|---|---|
| C=CC.CC/C=C/O | 2.57 ± 0.01 | 1.40 ± 0.01 | loss of propene |
| C=C.CC(C)/C=C/O | 2.61 ± 0.01 | 1.48 ± 0.01 | loss of ethylene |
| C=O.CCC=C(C)C | 2.97 ± 0.01 | 1.24 ± 0.01 | loss of formaldehyde |
| CC/C(=C/O)C(C)C | 3.19 ± 0.01 | 0.35 ± 0.01 | [1,3] hydrogen shift |
| CC.CC(C)C=C=O | 3.62 ± 0.01 | 0.92 ± 0.01 | loss of ethane |
| CCCC(C)C.[C-]#[O+] | 3.63 ± 0.01 | -0.01 ± 0.01 | loss of carbon monoxide |

Reactions of CC(N)=C=CS.FC1(Br)CCS1

| product | barrier (eV) | reaction energy (eV) | kind |
|---|---|---|---|
| C/C(N)=C1/CC[C@](F)(Br)S[C@@H]1S | 2.03 ± 0.04 | -2.22 ± 0.04 |  |
| CC(=N)/C(=C\S)C(F)(Br)CCS | 2.09 ± 0.09 | -1.66 ± 0.04 |  |
| C/C(N)=C1\S[C@](F)(Br)CC[C@@H]1S | 2.35 ± 0.10 | -2.46 ± 0.04 |  |

Reactions of CN1CC1OCl.N=C/C(Cl)=C\O

| product | barrier (eV) | reaction energy (eV) | kind |
|---|---|---|---|
| CN(C=O)C/[NH+]=C\C(Cl)=C/O.[Cl-] | 1.37 ± 0.09 | -3.05 ± 0.04 |  |